Isomers by computed energy, kcal/mol (gas phase, no zero-point energy; best shapes found; from a machine-learned potential)

CC[Si@H]1O[C@H]1C < CC[SiH2]C(C)=O < C=C(O)[SiH2]CC < CC/[SiH]=C(/C)O < C[CH-]/[O+]=[SiH]/CC
0, 4 ± 1, 10 ± 1, 34 ± 1, 38 ± 2

CC(=O)Cc1cn[nH]n1 < CC(=O)Cc1cnn[nH]1 < C/C(O)=C/c1cnn[nH]1 ≈ C=C(O)Cc1cn[nH]n1 < C=C(O)Cc1cnn[nH]1 < CC(=O)/C=C1/C=NNN1
0, 2 ± 1, 10 ± 1, 10 ± 1, 14 ± 1, 21 ± 1

CC(C)C(=N)C(C)(C)O < CC(C)=C(NO)C(C)C < CC(C)C1(C(C)C)NO1
0, 44 ± 1, 45 ± 1

B=N[C@H](F)[C@@H](F)Br < B/N=C(\F)C(F)Br < F[BH2-][N+]1=C(Br)C1F < BN1[C@H](F)[C@@]1(F)Br < F[BH2-][N+]1=CC1(F)Br < FC1=[N+]([BH2-]Br)C1F < [BH3-][N+]1=C(F)C1(F)Br
0, 3 ± 1, 23 ± 1, 24 ± 1, 26 ± 1, 36 ± 1, 74 ± 1

C=C1CC/C(=[O+]/C)OC(=C)O1 < C#CCC/C(OC(C)=O)=[O+]/C < C#CCC/C(OC(=C)O)=[O+]/C
0, 2 ± 1, 23 ± 1

CC1=CCC(C)(CCCS)O1 < C=C(CCCS)CCC(C)=O ≈ C/C=C/CC(=O)C(C)CCS ≈ CC(=O)/C=C\C(C)CCCS < C/C(O)=C/C/C(C)=C/CCS < CC#CCC(C)(O)CCCS
0, 5 ± 1, 5 ± 1, 5 ± 1, 12 ± 1, 25 ± 1